Isomers by computed energy, kcal/mol (electronic energies, gas phase; best shapes found)

CNOC(F)/C(C)=N\SN < C=C(NSN)C(F)ONC < C[N-]OC(F)/C(C)=[NH+]\SN
0, 5 ± 1, 49 ± 2

---

C[C@@H]1S[C@@]12CPC2=O < C=CC(=S)C(=O)PC < C=CC1(S)CPC1=O < C=CC1(CP)SC1=O < C=CC(=[SH+])C([O-])=[PH]=C
0, 5 ± 1, 7 ± 1, 11 ± 1, 48 ± 1

---

CC[C@@]1(C)OC=PC[C@H]1Br ≈ CC1=C(Br)CP[C@@H](O)[C@H]1C < C/C=C(\C)C(Br)CPC=O < CC1=C(Br)CPCOC1C < C/C=C(\C)C(Br)C/P=C/O
0, 0, 11 ± 1, 13 ± 1, 17 ± 1

---

OC1(Br)C=CCCC1 < OC1C=C(Br)CCC1 < Br[C@@]12CCCC[C@@H]1O2
0, 4 ± 1, 14 ± 1